Lowest calculated barriers found (gas phase, no zero-point energy; relative to separate molecules; products in contact; closed-shell steps only; machine-learned potential)

{"reactant": "C[C+](C)C(C)CC(=O)O", "reactions_kcal_mol": [{"product": "CC(C)=C(C)CC(O)=[OH+]", "barrier": 0.8, "reaction_energy": -9.2, "error": 0.4, "type": "[1,4] hydrogen shift"}, {"product": "C=C(O)[O+]1C(C)C1(C)C", "barrier": 60.6, "reaction_energy": 31.2, "error": 2.1}, {"product": "C[C+](C)C(C)C=C=O.O", "barrier": 75.3, "reaction_energy": 30.2, "error": 0.4, "type": "loss of water"}, {"product": "C[C+](C)C(C)C.O=C=O", "barrier": 79.3, "reaction_energy": -11.8, "error": 0.5, "type": "loss of carbon dioxide"}]}

---

{"reactant": "C#C[SiH3].CC(C=O)NO", "reactions_kcal_mol": [{"product": "CC(C=O)NO/C=C/[SiH3]", "barrier": 51.4, "reaction_energy": -27.3, "error": 0.6, "type": "addition"}]}